Lowest calculated barriers found (electronic energies, gas phase; relative to separate molecules; products apart, ions in contact; closed-shell steps only; machine-learned potential)

**C=C/N=C1/C([SiH3])CN1C**
* CN1CCC=N/C1=C/[SiH3], ΔE -0.67 ± 0.03 eV   activation energy 2.14 ± 0.03 eV
* C=CN=C=NC.C=C[SiH3], ΔE 0.86 ± 0.03 eV   activation energy 2.72 ± 0.03 eV

---

**C=C/C(C)=C/C(C)(N)Cl**
* C=C/C(C)=C/C(C)=N.Cl, ΔE 0.58 ± 0.03 eV   activation energy 0.89 ± 0.03 eV

---

**NC1(Br)C=CC=CO1**
* NC1=CC=CC(Br)O1, ΔE -0.13 ± 0.02 eV   activation energy 0.27 ± 0.03 eV
* N/C(Br)=C\C=C/C=O, ΔE 0.40 ± 0.03 eV   activation energy 1.15 ± 0.02 eV
* NC1C=CC=C(Br)O1, ΔE 0.20 ± 0.02 eV   activation energy 3.19 ± 0.02 eV

---

**C=N[C@@]1(C)C(F)=C2C[C@H]21**
* C=NC1(C)CC=C=C1F, ΔE -0.54 ± 0.03 eV   activation energy 1.93 ± 0.09 eV

---

**C#CC(C)(F)C=O**
* CC(F)=C=CC=O, ΔE -0.23 ± 0.02 eV   activation energy 2.41 ± 0.02 eV
* C#CC(=C)C=O.F, ΔE 0.33 ± 0.02 eV   activation energy 2.61 ± 0.02 eV
* CC(=C=CF)C=O, ΔE -0.15 ± 0.02 eV   activation energy 2.78 ± 0.02 eV
* CC1OC=C=C1F, ΔE 1.13 ± 0.02 eV   activation energy 2.98 ± 0.02 eV
* CC1=C=COC1F, ΔE 1.45 ± 0.02 eV   activation energy 3.01 ± 0.02 eV
* C#CC(C)=C=O.F, ΔE 0.35 ± 0.02 eV   activation energy 3.29 ± 0.02 eV

---

**FC#CNCF.O=C=C(O)C=O**
* O=C(C(F)=C=[NH+]CF)/C(O)=C\[O-], ΔE -0.62 ± 0.09 eV   activation energy 0.45 ± 0.04 eV

---

**C/C=C(/C)N/C(C)=N\O**
* CC/C(C)=N/C(C)=N\O, ΔE -0.31 ± 0.03 eV   activation energy 2.83 ± 0.03 eV
* C=C=NO.CCC(C)=N, ΔE 1.58 ± 0.03 eV   activation energy 2.94 ± 0.03 eV
* C=C=CC.CC(=N)NO, ΔE 1.63 ± 0.03 eV   activation energy 3.33 ± 0.03 eV

---

**O=C=C1N=NC2=CCN2O1**
* C=CC1=NOC(=C=O)N=N1, ΔE -0.86 ± 0.03 eV   activation energy 0.81 ± 0.03 eV

---

**C=C/N=C(\S)NC=S**
* C/C=N\C(=S)NC=S, ΔE -0.40 ± 0.02 eV   activation energy 0.84 ± 0.02 eV

---

**C=C/N=C\F.CN1NCC1S**
* CC=[N+]=CF.CN1NCC1[S-], ΔE 1.75 ± 0.09 eV   activation energy 1.82 ± 0.09 eV
* C[C@@H](/N=C\F)N1C[C@H](S)N1C, ΔE -1.05 ± 0.03 eV   activation energy 2.04 ± 0.04 eV
* CN1NCC1SCC/N=C\F, ΔE -0.81 ± 0.03 eV   activation energy 2.55 ± 0.03 eV

---

**N=CSCN.NC(O)C[SiH3]**
* NCS[C@@H](N)N[C@H](O)C[SiH3], ΔE -0.40 ± 0.03 eV   activation energy 2.20 ± 0.03 eV

---

**CC/C(O)=C/OC=O**
* CC/C(=C/O)OC=O, ΔE 0.14 ± 0.01 eV   activation energy 2.63 ± 0.01 eV
* CCC(=O)COC=O, ΔE -0.39 ± 0.01 eV   activation energy 3.67 ± 0.01 eV
* CC=C=COC=O.O, ΔE 1.41 ± 0.01 eV   activation energy 3.83 ± 0.01 eV
* CC.O=C=COC=O, ΔE 1.23 ± 0.01 eV   activation energy 4.19 ± 0.01 eV